Computed reactions, easiest found (electronic energies, gas phase; products apart; from a machine-learned potential)

reaction, reaction energy, barrier (kcal/mol)
[N-]=[N+]=N/C=C/CCO>>N#N.OCCC1C=N1  -26.1 ± 0.6  32.0 ± 0.6
[N-]=[N+]=N/C=C/CCO>>N=NN=C=CCCO  23.4 ± 0.6  63.3 ± 0.6
[N-]=[N+]=N/C=C/CCO>>[N-]=[N+]=NC1CCCO1  -13.6 ± 0.6  68.8 ± 0.6
[N-]=[N+]=N/C=C/c1ccc(C(F)(F)F)cc1>>FC(F)(F)c1ccc(C2C=N2)cc1.N#N  -25.5 ± 1.1  30.3 ± 2.3
[N-]=[N+]=N/C=C/c1ccc(C(F)(F)F)cc1>>FC(F)(F)c1ccc(C2C=NN=N2)cc1  -2.8 ± 1.1  30.5 ± 1.1
CS(=O)(=O)/C=C\N=[N+]=[N-]>>CS(=O)(=O)C1C=N1.N#N  -29.9 ± 0.6  32.5 ± 0.6
CS(=O)(=O)/C=C\N=[N+]=[N-]>>CS1(=O)=CC=NO1.N#N  -2.8 ± 0.7  33.2 ± 0.6
CS(=O)(=O)/C=C\N=[N+]=[N-]>>CS(=O)(=O)C1C=NN=N1  -6.1 ± 0.7  34.5 ± 0.7